Computed reactions, easiest found (gas phase, no zero-point energy; reactants and products apart; closed-shell steps only; from a machine-learned potential, ±0.8 kcal/mol)

C=CC1(C(=N)CC)NCCS1

| product | barrier (kcal/mol) | reaction energy (kcal/mol) | kind |
|---|---|---|---|
| C=[C-]C1(C(=N)CC)[NH2+]CCS1 | 87.4 | 75.1 | [1,3] hydrogen shift |
| CCC1=N[C@@H](C)[C@@]12NCCS2 | 88.0 | 5.0 |  |
| CCC1=NCCC12NCCS2 | 92.1 | -15.2 |  |
| C=CC(N=C)(SC)C(=N)CC | 104.0 | 20.6 |  |

---

S=C=NCCCl.c1ccoc1

| product | barrier (kcal/mol) | reaction energy (kcal/mol) | kind |
|---|---|---|---|
| ClCC/N=C1\S[C@@H]2C=C[C@H]1O2 | 23.4 | 2.5 | [4+2] cycloaddition |
| S=C1[C@@H]2C=C[C@@H](O2)N1CCCl | 29.5 | 2.5 | [4+2] cycloaddition |
| S=C=N[C@@H](CCl)[C@@H]1C=CCO1 | 55.7 | -5.9 | addition |
| S=C=NC[C@@H](Cl)[C@H]1C=CCO1 | 63.7 | -5.7 | addition |
| Cl.S=C=NCCc1ccco1 | 67.9 | -11.4 |  |

---

CC(C)C(S)S

| product | barrier (kcal/mol) | reaction energy (kcal/mol) | kind |
|---|---|---|---|
| CC(C)C=S.S | 46.1 | 18.1 | loss of hydrogen sulfide |
| CC(C)=CS.S | 61.8 | 16.7 | loss of hydrogen sulfide |
| CCC.S=CS | 79.7 | 17.1 |  |